Calculated reactions, lowest barriers found (gas phase, electronic energies; relative to separate molecules; products apart, ions in contact; closed-shell steps only; machine-learned potential)

NCC1=C[C@@H](F)[C@H]1NN
1. NCC(/C=C/F)=C/NN; Ea = 35.9 ± 0.6 kcal/mol   energy change -7.4 ± 0.6 kcal/mol  (ring opening)
2. NCC(/C=C\F)=C\NN; Ea = 36.0 ± 0.6 kcal/mol   energy change -7.4 ± 0.6 kcal/mol  (ring opening)
3. NC[C@]12C[C@@H](F)[C@H]1NN2; Ea = 64.0 ± 0.6 kcal/mol   energy change 4.3 ± 0.6 kcal/mol
4. NCC1=CC(F)[C-]1N[NH3+]; Ea = 67.6 ± 0.6 kcal/mol   energy change 63.4 ± 0.6 kcal/mol  ([1,3] hydrogen shift)
5. NC/C=C/C(F)/C=N/N; Ea = 70.6 ± 2.1 kcal/mol   energy change -13.7 ± 0.6 kcal/mol

Cl[C@@H]1CN2CS[C@H]1C2
1. C1C2C3CN1C[S+]23.[Cl-]; Ea = 56.1 ± 0.6 kcal/mol   energy change 28.2 ± 0.6 kcal/mol  (loss of chloride)
2. S=CC(Cl)CN1CC1; Ea = 84.5 ± 0.6 kcal/mol   energy change 36.7 ± 0.6 kcal/mol

N#CC1=NCCN1
1. N#C[C-]1NCC=[NH+]1; Ea = 70.6 ± 0.5 kcal/mol   energy change 39.0 ± 0.5 kcal/mol  (hydrogen shift)
2. N#CC1=NCC=N1.[H][H]; Ea = 72.4 ± 0.5 kcal/mol   energy change 30.5 ± 0.5 kcal/mol  (loss of hydrogen)
3. C=N[C-](C#N)[NH+]=C; Ea = 75.2 ± 2.1 kcal/mol   energy change 38.0 ± 0.5 kcal/mol  (ring opening)
4. N#CC(=N)N1CC1; Ea = 79.3 ± 2.1 kcal/mol   energy change 27.0 ± 0.5 kcal/mol  ([1,3] shift of a group)
5. C/C=N\C(=N)C#N; Ea = 79.5 ± 0.5 kcal/mol   energy change 12.0 ± 0.5 kcal/mol
6. [NH+]#CC1=NCC[N-]1; Ea = 97.8 ± 0.5 kcal/mol   energy change 66.0 ± 0.5 kcal/mol  ([1,4] hydrogen shift)
7. N#C/C=N/CC=N; Ea = 100.5 ± 0.5 kcal/mol   energy change 19.9 ± 0.5 kcal/mol

C[C@@H]1[C@H](Br)N1C.O=C/C=C1/CN1
1. CN1[C@@H](Br)[C@]1(C)[C@]1(/C=C\O)CN1; Ea = 43.0 ± 0.9 kcal/mol   energy change -24.9 ± 0.8 kcal/mol  (addition)
2. CN1[C@H](C[C@]2(/C=C\O)CN2)[C@@H]1Br; Ea = 52.4 ± 0.9 kcal/mol   energy change -23.9 ± 0.8 kcal/mol  (addition)
3. CN1[C@H](C[C@@]2(/C=C\O)CN2)[C@@H]1Br; Ea = 53.3 ± 0.8 kcal/mol   energy change -25.1 ± 0.9 kcal/mol  (addition)